Computed reactions and their energies (gas phase, electronic energies; machine-learned potential, ±0.5 kcal/mol)

**O=C1CC(=S)NO1**
1. O=C1CC(S)=NO1; ΔE -2 kcal/mol  ([1,3] hydrogen shift)
2. O=c1cc(S)[nH]o1; ΔE 3 kcal/mol  ([1,3] hydrogen shift)
3. O=C1C=C([S-])[NH2+]O1; ΔE 18 kcal/mol  (hydrogen shift)
4. Oc1cc(=S)[nH]o1; ΔE 10 kcal/mol  ([1,3] hydrogen shift)